Lowest calculated barriers found (gas phase, no zero-point energy; products apart)

# C=C1NOC([SiH3])S1
1. C=C([NH-])/[S+]=C/O[SiH3]; barrier 32.1 ± 2.1 kcal/mol, ΔE -11.7 ± 0.5 kcal/mol
2. C=C(N[SiH3])SC=O; barrier 34.2 ± 2.1 kcal/mol, ΔE -57.5 ± 0.5 kcal/mol
3. O=C[SiH3].S=C1CN1; barrier 42.6 ± 0.5 kcal/mol, ΔE 10.8 ± 0.5 kcal/mol

# C=C(Cl)N=C=C(F)CF
1. FC/C(F)=C1/CC(Cl)=N1; barrier 31.2 ± 0.6 kcal/mol, ΔE -13.9 ± 0.6 kcal/mol
2. C#CCl.N#CC(F)CF; barrier 56.2 ± 0.6 kcal/mol, ΔE 12.8 ± 0.6 kcal/mol
3. C/C(Cl)=N/[C]/C(F)=C/F; barrier 56.7 ± 0.7 kcal/mol, ΔE 7.7 ± 0.6 kcal/mol
4. C=C(Cl)N=C=C=CF.F; barrier 78.0 ± 0.6 kcal/mol, ΔE 12.3 ± 0.6 kcal/mol
5. FCC#C/N=C(/Cl)CF; barrier 85.3 ± 0.7 kcal/mol, ΔE 0.8 ± 0.6 kcal/mol

# C=C(C)C/N=C/C(C)F
1. C=C(C)C.CC(F)C#N; barrier 48.0 ± 0.7 kcal/mol, ΔE 2.7 ± 0.6 kcal/mol
2. C=C/C=N/CC(=C)C.F; barrier 61.0 ± 0.6 kcal/mol, ΔE 11.6 ± 0.6 kcal/mol
3. C=C1CN[C@@H]([C@H](C)F)C1; barrier 62.6 ± 0.6 kcal/mol, ΔE -10.7 ± 0.6 kcal/mol
4. C=C(C)CN/C=C(\C)F; barrier 70.2 ± 0.7 kcal/mol, ΔE 5.6 ± 0.6 kcal/mol
5. C=C=C.C=NCC(C)F; barrier 72.0 ± 0.7 kcal/mol, ΔE 39.4 ± 0.6 kcal/mol
6. C=C(C)CN=C=CC.F; barrier 76.6 ± 0.7 kcal/mol, ΔE 20.6 ± 0.6 kcal/mol
7. C=C(C)/C=N/C=C/C.F; barrier 82.9 ± 0.7 kcal/mol, ΔE 7.9 ± 0.6 kcal/mol

# CS[C@@]1(C)CSCN[C@@H]1[SiH3]
1. C=N[C@H]([SiH3])[C@](C)(CS)SC; barrier 50.2 ± 0.7 kcal/mol, ΔE 15.6 ± 0.7 kcal/mol
2. CS[C@@]1(C)CSC[NH2+][C@@H]1[SiH2-]; barrier 61.0 ± 0.7 kcal/mol, ΔE 46.4 ± 0.7 kcal/mol
3. CC1=C([SiH3])NCSC1.CS; barrier 65.9 ± 0.7 kcal/mol, ΔE 18.1 ± 0.7 kcal/mol
4. C=C1CSCNC1[SiH3].CS; barrier 68.3 ± 0.8 kcal/mol, ΔE 23.8 ± 0.7 kcal/mol
5. CSC(C)(C)C([SiH3])NC=S; barrier 78.5 ± 2.1 kcal/mol, ΔE -0.2 ± 0.7 kcal/mol
6. CSC1(C)C=NCSC1.[SiH4]; barrier 81.0 ± 2.1 kcal/mol, ΔE 22.2 ± 0.7 kcal/mol
7. CSC(C)CSC/N=C/[SiH3]; barrier 102.6 ± 0.7 kcal/mol, ΔE 16.9 ± 0.7 kcal/mol